Calculated reactions, lowest barriers found (gas phase, no zero-point energy; products apart)

reaction, barrier, reaction energy (kcal/mol)
O=C1C=CC([O-])(F)C(OC(F)(F)F)=C1 -> O=C1C(OC(F)(F)F)=CC([O-])=CC1F | 8.2 ± 1.0 | 4.8 ± 1.0
O=C1C=CC([O-])(F)C(OC(F)(F)F)=C1 -> O=C1C=CC([O-])=CC1(F)OC(F)(F)F | 8.2 ± 1.0 | -1.3 ± 1.0
CCN1C[SiH](OC)O1 -> C=[N+](CC)[SiH]([O-])OC | 20.6 ± 0.6 | -40.5 ± 0.6
CCN1C[SiH](OC)O1 -> C=NCC.CO[SiH]=O | 46.3 ± 2.1 | -6.2 ± 0.6
CCN1C[SiH](OC)O1 -> CC/N=C/[SiH](O)OC | 83.0 ± 0.6 | -46.2 ± 0.6
CC1=COC12CCC2 -> CC(C=O)=C1CCC1 | 28.4 ± 0.3 | -24.9 ± 0.4
SCN=C1CCOCC1 -> [S-]C[NH+]=C1CCOCC1 | 30.6 ± 0.6 | 20.9 ± 0.7
SCN=C1CCOCC1 -> SCNC1=CCOCC1 | 66.0 ± 0.6 | 1.1 ± 0.6
C=CC(CNC)N=O -> C=C/C=N/O.C=NC | 25.4 ± 0.6 | 0.4 ± 0.6
C=CC(CNC)N=O -> C=CC(/C=N/C)NO | 35.2 ± 0.6 | -9.1 ± 0.6
C=CC(CNC)N=O -> C=C/C(CNC)=[NH+]\[O-] | 45.6 ± 0.6 | -12.9 ± 0.6
C=CC(CNC)N=O -> CNCC1=NOCC1 | 54.1 ± 0.6 | -29.5 ± 0.6
C=CC(CNC)N=O -> C#C.CNC/C=N/O | 59.2 ± 0.6 | 23.6 ± 0.6
CNC1(C)CC(=O)CO1 -> C/N=C(\C)CC(=O)CO | 44.5 ± 0.6 | 5.4 ± 0.6
CNC1(C)CC(=O)CO1 -> C/N=C(/C)CC(=O)CO | 54.5 ± 0.6 | 7.9 ± 0.6
CNC1(C)CC(=O)CO1 -> CN1[C@@]2(O)CO[C@]1(C)C2 | 70.9 ± 0.7 | 21.2 ± 0.6
CNC1(C)CC(=O)CO1 -> CNC1(C)CC(O)=CO1 | 82.1 ± 0.6 | 13.6 ± 0.6
CNC1(C)CC(=O)CO1 -> C.C/N=C1\CC(=O)CO1 | 100.3 ± 0.6 | 13.6 ± 0.6
CS[C@@]1(N)C[C@@H](C)O[C@H]1N -> CS.C[C@@H]1CC(=N)[C@H](N)O1 | 53.2 ± 0.7 | 21.5 ± 0.7
CS[C@@]1(N)C[C@@H](C)O[C@H]1N -> CS[C@](N)(C=N)C[C@@H](C)O | 57.3 ± 0.7 | 11.5 ± 0.7
CS[C@@]1(N)C[C@@H](C)O[C@H]1N -> CS.C[C@@H]1C=C(N)[C@H](N)O1 | 72.6 ± 0.7 | 18.6 ± 0.7
CS[C@@]1(N)C[C@@H](C)O[C@H]1N -> CS[C@]1(N)O[C@H](C)C[C@@H]1N | 72.8 ± 0.8 | 0.8 ± 0.7
CS[C@@]1(N)C[C@@H](C)O[C@H]1N -> C/C=C/[C@](N)(SC)[C@H](N)O | 87.4 ± 0.7 | 13.1 ± 0.7
CS[C@@]1(N)C[C@@H](C)O[C@H]1N -> CCCC(N)(SC)C(N)=O | 88.8 ± 2.1 | -13.6 ± 0.7
S[C@@H]1N=C2CC[C@H]1C2 -> N=C1CCC(C=S)C1 | 16.8 ± 0.6 | -46.8 ± 0.6